Calculated barriers (gas phase, no zero-point energy; relative to separate molecules; closed-shell steps only; machine-learned potential)

O=C1[C@H](CCl)CC[C@@H]1CF
→ C=C1CCC(CF)C1=O.Cl: activation energy 61.9 ± 0.7 kcal/mol
→ C=C1CCC(CCl)C1=O.F: activation energy 62.5 ± 0.7 kcal/mol
→ OC1=C(CCl)CCC1CF: activation energy 82.8 ± 0.7 kcal/mol
→ OC1=C(CF)CCC1CCl: activation energy 82.9 ± 0.7 kcal/mol
→ O=CC(CF)CC/C=C/Cl: activation energy 85.1 ± 0.7 kcal/mol
→ O=C=C(CF)CCCCCl: activation energy 92.7 ± 0.7 kcal/mol

CCCC(F)(CCC)C(C)=N
→ CC/C=C(/CCC)C(C)=N.F: activation energy 61.3 ± 0.8 kcal/mol
→ CCCC1(C(C)=N)CCC1.F: activation energy 93.3 ± 0.8 kcal/mol
→ C.CCCC(F)(C#N)CCC: activation energy 104.5 ± 0.8 kcal/mol
→ C/C=N/C(F)(CCC)CCC: activation energy 106.1 ± 2.3 kcal/mol
→ CC#N.CCCC(F)CCC: activation energy 108.7 ± 2.2 kcal/mol

CC1(C)C/C(=C\O)N=CP1
→ CC1(C)C/C(=C\O)N2CP21: activation energy 43.7 ± 2.1 kcal/mol
→ CC1(C)CC(CO)=NC=P1: activation energy 47.2 ± 0.7 kcal/mol
→ CC1(C)CC2=N[C@@H](P1)[C@H]2O: activation energy 57.5 ± 0.7 kcal/mol
→ C=C(C)C/C(=C\O)NC=P: activation energy 71.7 ± 0.7 kcal/mol

C#CC(C)(O)CCCC
→ C=C=C(C)O.C=CCC: activation energy 56.7 ± 0.4 kcal/mol
→ C#CC(=C)CCCC.O: activation energy 68.9 ± 0.4 kcal/mol
→ C#C.CCCCC(C)=O: activation energy 76.1 ± 0.4 kcal/mol
→ C=C1[C@@H](C)CC[C@@]1(C)O: activation energy 77.5 ± 0.4 kcal/mol
→ C=C1OC1(C)CCCC: activation energy 78.7 ± 0.4 kcal/mol
→ C#CC(C)=O.CCCC: activation energy 92.7 ± 0.4 kcal/mol

CO/C=C/C(/N=C/N)=N\N=S
→ COC1C=C(/N=C/N)N=NS1: activation energy 17.3 ± 0.8 kcal/mol

C#C/C(F)=N\N(C)CBr
→ C=C=C(F)[N-][N+](=C)CBr: activation energy 45.2 ± 0.6 kcal/mol
→ CC=C=C(F)/N=N/CBr: activation energy 70.3 ± 0.6 kcal/mol

O[C@@H]1N=C[C@H]1F
→ O/C=N/C=C/F: activation energy 20.9 ± 0.4 kcal/mol
→ N=CC(F)C=O: activation energy 66.8 ± 0.4 kcal/mol
→ [C-]#[N+]C(O)CF: activation energy 71.0 ± 0.4 kcal/mol

N#CC1=NO[C@@H]2C[C@H]12
→ N#CC1=NC1CC=O: activation energy 38.1 ± 2.1 kcal/mol
→ C=CC=O.N#CC#N: activation energy 44.8 ± 0.6 kcal/mol
→ N#CC1=CC=CON1: activation energy 47.0 ± 0.6 kcal/mol
→ C=C/C=C(/C#N)N=O: activation energy 54.7 ± 0.6 kcal/mol
→ N#C/C(=N/O)C1C=C1: activation energy 87.7 ± 0.6 kcal/mol
→ N#CC(N=O)=C1CC1: activation energy 97.5 ± 0.6 kcal/mol
→ N#CC(N=O)C1C=C1: activation energy 104.0 ± 0.6 kcal/mol

C=C[C@@H](NC)[C@H]([SiH3])C=O
→ C/C=C/C([SiH3])C=O.C=N: activation energy 54.5 ± 0.6 kcal/mol
→ C/C=C\N(C)[SiH2]/C=C\O: activation energy 57.2 ± 0.6 kcal/mol
→ CNC1CCOC=C1[SiH3]: activation energy 63.3 ± 0.6 kcal/mol
→ CNC1=CC[C@@H](O)[C@H]1[SiH3]: activation energy 63.7 ± 0.6 kcal/mol
→ C/C=C/NC.O=C=C[SiH3]: activation energy 66.5 ± 0.6 kcal/mol

C=C1ONC1C.S=CN=S
→ C[C@@H]1NO[C@H]1CSN=C=S: activation energy 6.7 ± 2.1 kcal/mol

CC/C(S)=C\Br.N[C@@H]1C(=O)[C@H]1O
→ CCC(=S)[C@@H](Br)O[C@H]1[C@@H](N)[C@@H]1O: activation energy 27.0 ± 0.8 kcal/mol
→ CC[C@@H](S)[C@@H](Br)OC1=C(O)[C@@H]1N: activation energy 48.2 ± 0.8 kcal/mol

C=CC1CC1=O.CCc1no[nH]o[nH]1
→ C/C=C/CC(=O)n1o[nH]onc1CC: activation energy 47.8 ± 1.0 kcal/mol